Loss of ethylene: 10 computed examples (electronic energies, gas phase; products apart, ions in contact; closed-shell steps only)

(reaction energy, barrier; kJ/mol)
C=CC(C)(C=C)N(C)C → C=C.C=CC(=C)N(C)C: 74 ± 3, 369 ± 3
CCC(=C=C=O)CO → C=C.O=CC#CCO: 145 ± 1, 261 ± 1
CCC1NOC(Cl)=C1N → C=C.NC1=CNOC1Cl: 94 ± 3, 265 ± 3
CCC(N)(F)/C=C/N → C=C.NC/C=C(/N)F: 154 ± 2, 308 ± 2
CCOC(=O)N(C)C=O → C=C.CN(C=O)C(=O)O: 77 ± 3, 214 ± 3
CCC(C#[O+])C(C)(C)C → C=C.CC(C)(C)C=C=[OH+]: 228 ± 2, 257 ± 2
CCC(C)/C=C\Br → C/C=C/CBr.C=C: 104 ± 2, 250 ± 2
C#CC(CC)CCOC → C=C.C=C=CCCOC: 110 ± 2, 250 ± 2
C[Si](C)(Cl)CCO → C=C.C[Si](C)(O)Cl: -47 ± 2, 178 ± 2
CCCSC1(F)NCCN1 → C=C.CSC1(F)NCCN1: 114 ± 3, 370 ± 9